Calculated reactions, lowest barriers found (gas phase, no zero-point energy; reactants and products apart; closed-shell steps only)

reaction, barrier, reaction energy (kcal/mol)
C[C@]12C[C@H]1[C@H]2C=N>>C=C(C)/C=C\C=N,39.0 ± 0.5,-26.5 ± 0.5
C[C@]12C[C@H]1[C@H]2C=N>>C#N.CC1C=CC1,49.8 ± 0.5,-4.3 ± 0.5
N#C[C@]1(CO)C[C@@H]1CF>>N=C=C(CO)C/C=C\F,59.0 ± 0.6,+21.5 ± 0.6
N#C[C@]1(CO)C[C@@H]1CF>>C=O.N=C=C1CC1CF,61.3 ± 0.6,+56.1 ± 0.6
N#C[C@]1(CO)C[C@@H]1CF>>C=C1CC1(C#N)CO.F,72.5 ± 0.6,+23.4 ± 0.6
N#C[C@]1(CO)C[C@@H]1CF>>N=C1OC[C@]12C[C@@H]2CF,83.5 ± 0.7,+13.7 ± 0.6
N#C[C@]1(CO)C[C@@H]1CF>>C=O.N#C[C@@H]1C[C@@H]1CF,91.5 ± 0.6,+20.4 ± 0.6
N/C=C(\S)C=O.O=CC#CBr>>N[C@H](C(=S)C=O)[C@@H](O)C#CBr,16.5 ± 0.8,-7.2 ± 0.8
N/C=C(\S)C=O.O=CC#CBr>>N/C=C(\S)C(O)C(Br)=C=C=O,34.0 ± 0.8,-21.3 ± 0.8
N/C=C(\S)C=O.O=CC#CBr>>NC(C(=O)C#CBr)/C(S)=C\O,35.2 ± 0.8,-8.8 ± 0.8
C=CSC(O)S.C[C@H](O)[C@H](C)F>>C[C@H](F)[C@H](C)OCCS[C@H](O)S,55.1 ± 0.8,-10.4 ± 0.8
C#C/C(O)=C1\NOC(F)O1>>C#CC(=O)C(=N)O.O=CF,19.5 ± 2.1,-39.3 ± 0.7
C#C/C(O)=C1\NOC(F)O1>>C#CC1(O)NC1=O.O=CF,25.9 ± 2.1,-9.3 ± 0.7
C#C/C(O)=C1\NOC(F)O1>>C=C=C(O)C1=NOC(F)O1,37.0 ± 0.7,-19.7 ± 0.7
CON1SCC1N=C=N>>CONSC/C=N\C#N,36.7 ± 0.6,-4.4 ± 0.6
C=C1N(C)CONC1(N)N>>C=C1C(N)=NOCN1C.N,52.2 ± 0.7,+4.9 ± 0.7
C=C1N(C)CONC1(N)N>>C=C(C(=N)N)N(C)CON,61.4 ± 0.7,+6.2 ± 0.7
C=C1N(C)CONC1(N)N>>C=C(N(C)C=O)C(N)(N)N,64.9 ± 2.1,-42.0 ± 0.7
C=C1N(C)CONC1(N)N>>C=[C-][NH+](C)CONC(=N)N,80.2 ± 0.7,+65.0 ± 0.7
CCC=C=CC(=S)CC>>CCC#C/C=C(\S)CC,32.8 ± 0.6,+1.0 ± 0.6
CCC=C=CC(=S)CC>>CC/C(S)=C/C1=CC1C,52.8 ± 0.6,+21.1 ± 0.6
CCC=C=CC(=S)CC>>C/C=C(/S)C=C=CCC,58.6 ± 0.7,+5.5 ± 0.6
C#CC(Cl)SC(C)C>>C=C=CCl.CC(C)=S,43.3 ± 0.6,+15.1 ± 0.6
C#CC(Cl)SC(C)C>>C#C[CH-][S+]=C(C)C.Cl,44.3 ± 0.6,+38.9 ± 0.6
C#CC(Cl)SC(C)C>>C#CC(S)Cl.C=CC,71.7 ± 0.6,+26.3 ± 0.6
C#CC(Cl)SC(C)C>>C=C1C[C@H](C)S[C@H]1Cl,81.1 ± 2.1,-36.6 ± 0.6
C=CCC(O)(OO)OP(=O)([O-])O>>O=P([O-])(O)OC1(O)CC1COO,65.4 ± 0.8,+19.8 ± 0.8
C#CC1C=C1.O=NOC#CS>>C#C[C@H]1C[C@@H]1C(=C=S)ON=O,8.3 ± 0.8,-68.8 ± 0.8
C#CC1C=C1.O=NOC#CS>>O=NOC(=C=S)/C=C/C1C=C1,19.1 ± 0.8,-58.8 ± 0.8
CC(C)(N)NBr.NCC(F)=S>>CC(C)(NBr)[NH2+]C(F)([S-])CN,9.3 ± 0.8,+0.4 ± 0.8
CC(C)(N)NBr.NCC(F)=S>>CC(C)(N)NC(F)(CN)SBr,21.1 ± 2.1,-38.0 ± 0.8